Loss of water, calculated barrier and reaction energy (gas phase, no zero-point energy; products apart; closed-shell steps only)

(barrier, reaction energy; kcal/mol)
CC(C)N(N)C(P)OO>>CC(C)N(N)OC=P.O  54.8 ± 0.6  -18.3 ± 0.6
O=NCC(/C=N/S)CO>>C=C(/C=N/S)CN=O.O  59.3 ± 0.6  +9.1 ± 0.6
C=C(C)C/C=C\SO>>C=C(C)CC=C=S.O  60.1 ± 0.6  +3.8 ± 0.6
CC1SC=NCP1O>>CC1P=CN=CS1.O  60.4 ± 0.6  +29.3 ± 0.6
N/C=C/C(=N\SO)SNO>>NC=C=C(N=S)SNO.O  61.0 ± 0.7  +49.6 ± 2.1
CO[C@]1(C)O[C@@H]1/C=N/O>>CO[C@]1(C)O[C@@H]1C#N.O  64.2 ± 0.6  -26.3 ± 0.6
COCC(O)C(C)C>>CO/C=C/C(C)C.O  74.5 ± 0.3  +12.0 ± 0.3
C=C(O)CC(C)(C)F>>C=C=CC(C)(C)F.O  85.2 ± 0.6  +31.6 ± 0.6
CC/C(=N/C)C(C)(O)C=N>>CC/C(=N/C)C(C)=C=N.O  87.7 ± 0.7  +16.2 ± 0.7